Calculated relative energies of isomers, kcal/mol (electronic energies, gas phase; best shapes found; machine-learned potential, ±0.6 kcal/mol)

CC(=O)c1nc[nH]c1O  0
CC(=O)c1[nH]cnc1O  2
CC(=O)C1=NCNC1=O  13
CC(=O)C1=NCN=C1O  19